Calculated reactions, lowest barriers found (gas phase, electronic energies; products apart; closed-shell steps only; from a machine-learned potential, ±0.03 eV)

**C[BH2-][S+]=C=NCc1ccc(F)cc1**
→ C[BH2-][S+]1C2=NCC3=CC1C(F)=CC32: Ea = 3.25 eV; reaction energy 3.24 eV
→ C[BH2-]S[C]/[NH+]=C\c1ccc(F)cc1: Ea = 3.79 eV; reaction energy 1.85 eV
→ C[BH2-]SC#[N+]/C=C1/C=CC(F)=CC1: Ea = 4.31 eV; reaction energy 1.08 eV
→ C[BH2-][S+]=C=NCC1=CCC(F)=C=C1: Ea = 4.83 eV; reaction energy 3.29 eV

* * *

**C=NC(Br)(CC)OC**
→ CC/C(=N/CBr)OC: Ea = 0.99 eV; reaction energy -0.20 eV
→ Br.C=N/C(=C/C)OC: Ea = 1.08 eV; reaction energy 1.04 eV
→ C=O.CC/C(Br)=N/C: Ea = 1.96 eV; reaction energy 0.39 eV
→ C/N=C(\Br)OC.C=C: Ea = 2.45 eV; reaction energy 0.91 eV
→ CC/C(Br)=N/COC: Ea = 2.65 eV; reaction energy -0.10 eV